Loss of water, calculated barrier and reaction energy (electronic energies, gas phase; reactants and products apart; closed-shell steps only; machine-learned potential)

barrier, reaction energy in kJ/mol
O/C=C/c1ccco1 | C#Cc1ccco1.O | 338 ± 1 | 128 ± 1
CO[C@H](C)[C@@](C)(O)N=O | CO/C(C)=C(/C)N=O.O | 331 ± 3 | 42 ± 3
N#CC1(O)CC[SiH2]C1 | N#CC1=C[SiH2]CC1.O | 275 ± 2 | 40 ± 2
CC(C)NO | CC(C)=N.O | 259 ± 2 | -118 ± 1
CC1(C)CC=CC(O)O1 | CC1(C)C=CC=CO1.O | 263 ± 2 | 54 ± 2
C[C@]1(O)CCCC[C@@H]1F | CC1=CCCCC1F.O | 321 ± 3 | 62 ± 3
CC/C=C/O | C#CCC.O | 350 ± 1 | 109 ± 1
CCC/C(O)=C\OC | CCC=C=COC.O | 361 ± 1 | 104 ± 1
CC[C@]1(O)[C@@H]2CON[C@@]1(N)C2 | C/C=C1\[C@@H]2CON[C@@]1(N)C2.O | 311 ± 3 | 72 ± 3
CCCCC(O)Cl | CCC/C=C/Cl.O | 328 ± 2 | 71 ± 2
CC(C)[SiH](C)O | C=[SiH]C(C)C.O | 315 ± 2 | 317 ± 2
CN(O)[C@]1(C)[C@H]2C(=O)[C@]21C | C=N[C@]1(C)[C@H]2C(=O)[C@]21C.O | 243 ± 3 | -95 ± 3
CNCC(C)CO | C=C(C)CNC.O | 305 ± 2 | 43 ± 2
CC1(C)CCCC1(O)O | CC1(C)CCC=C1O.O | 269 ± 2 | 72 ± 2
OC/C(F)=C1\OC1O | C=C(F)C(=O)C=O.O | 120 ± 2 | -101 ± 2
C/N=C(\Cl)C(C)(C)O | C=C(C)/C(Cl)=N/C.O | 295 ± 2 | 56 ± 2
C=CC/C=C/O | C#CCC=C.O | 350 ± 1 | 112 ± 1
C/C(=C/NO)NO | CC(=N)/C=[NH+]\[O-].O | 60 ± 2 | -138 ± 2
CN.O.O/C=C/CO | C=CCO.C=N.O.O | 272 ± 2 | 58 ± 2
O/C=C/C(F)F | C#CC(F)F.O | 347 ± 2 | 146 ± 2
C/C(C#N)=N/C(C)(C)O | C=C(C)/N=C(/C)C#N.O | 283 ± 3 | 65 ± 3
C[C@H]1C[C@](C)(O)C=N1 | CC1=CN=C(C)C1.O | 278 ± 2 | 27 ± 2
CO/C(C)=N/C(C)(O)OC | C=C(/N=C(\C)OC)OC.O | 266 ± 3 | 76 ± 3
C=C1[C@H](C)[C@@H]1N(C)O | C=C1/C(=N\C)C1C.O | 275 ± 3 | -60 ± 2